Loss of formaldehyde, calculated (gas phase, electronic energies; products apart, ions in contact; closed-shell steps only; ±0.6 kcal/mol)

barrier, reaction energy in kcal/mol
- CN(CO)C(=N)CN → C/N=C(/N)CN.C=O: 20, 21
- C[BH2-]/[NH+]=C/COC → C=C[NH2+][BH2-]C.C=O: 62, 17
- CC(CO)OC(=O)COC(F)(F)F → C=O.CCOC(=O)COC(F)(F)F: 99, 22
- CC[C@H](C=O)OC[C@@H](C)OC → C/C=C/OCC(C)OC.C=O: 77, 28
- COC/[NH+]=C/OC(C)=O → C=O.C=[NH+]COC(C)=O: 37, 7
- C=N/N=C(\F)C(C)(N)CO → C=NN/C(F)=C(/C)N.C=O: 42, 30